Calculated reaction path (electronic energies, gas phase; ±6 kJ/mol)

C=C(C)[C@]1(S)C[C@H]1CO → CC1=C(S)C(CO)CC1 ([1,3] shift of a group)

Start (Å)
C -0.314 2.495 0.489
C 0.455 1.449 0.179
C 1.928 1.416 0.456
C -0.115 0.232 -0.476
S 0.461 -0.039 -2.157
C -1.498 -0.239 -0.113
C -0.292 -0.993 0.391
C -0.037 -2.396 -0.083
O -0.794 -3.335 0.667
H -1.372 2.503 0.270
H 0.106 3.371 0.964
H 2.174 0.574 1.107
H 2.258 2.334 0.935
H 2.488 1.280 -0.469
H -0.155 1.028 -2.681
H -2.070 -0.699 -0.905
H -2.063 0.350 0.593
H -0.044 -0.828 1.431
H 1.005 -2.671 0.070
H -0.256 -2.481 -1.150
H -1.717 -3.086 0.592

Saddle point (Å), 218 kJ/mol above the start
C -0.430 2.063 0.430
C 0.637 1.302 -0.006
C 1.994 1.963 -0.099
C 0.518 -0.058 -0.337
S 1.587 -0.804 -1.499
C -1.726 -0.276 0.500
C -0.424 -0.967 0.436
C -0.572 -2.359 -0.178
O -1.370 -3.198 0.632
H -1.432 1.901 0.082
H -0.244 2.970 0.995
H 2.800 1.277 0.156
H 2.027 2.823 0.568
H 2.180 2.337 -1.108
H 1.829 0.277 -2.249
H -2.256 -0.086 -0.425
H -2.165 0.059 1.426
H -0.017 -1.093 1.442
H 0.398 -2.851 -0.253
H -0.982 -2.271 -1.188
H -2.200 -2.740 0.781

Product (Å), -109 kJ/mol from the start
C -0.667 1.453 0.463
C 0.609 1.120 -0.270
C 1.442 2.190 -0.885
C 0.866 -0.194 -0.176
S 2.269 -1.100 -0.716
C -1.340 0.087 0.653
C -0.199 -0.944 0.592
C -0.621 -2.255 -0.051
O -1.602 -2.933 0.717
H -1.291 2.154 -0.092
H -0.434 1.923 1.422
H 2.249 1.792 -1.496
H 1.881 2.829 -0.115
H 0.828 2.830 -1.519
H 3.063 -0.059 -0.974
H -2.018 -0.094 -0.185
H -1.916 0.023 1.574
H 0.174 -1.174 1.596
H 0.221 -2.941 -0.122
H -0.982 -2.062 -1.067
H -2.380 -2.375 0.764

Changing bonds at start, saddle and product (Å; atoms numbered as listed): C4-C6 1.50, 2.40, 2.37; C1-C6 3.04, 2.68, 1.53